Computed reactions, easiest found (electronic energies, gas phase; reactants and products apart; closed-shell steps only)

reaction, reaction energy, barrier (kcal/mol)
COC1(N(O)Cl)CSC1>>COC1(N=O)CSC1.Cl  -0.5 ± 0.6  38.8 ± 2.1
COC1(N(O)Cl)CSC1>>COC1(Cl)CSCN1O  -35.4 ± 0.6  44.0 ± 0.6
COC1(N(O)Cl)CSC1>>CO/C(CSCCl)=N/O  -35.1 ± 0.6  52.5 ± 2.1
COC1(N(O)Cl)CSC1>>COC(C)(C=S)N(O)Cl  4.8 ± 0.6  70.4 ± 2.1
C/N=C1\ON(C)[SiH2]C1(N)O>>C=N[SiH2]C(N)(O)C(=O)NC  -46.9 ± 0.7  35.8 ± 0.7
C=C(O)C1(C=O)CC1=O>>C=C(O)/C(C=C=O)=C/O  -15.8 ± 0.4  16.4 ± 0.4
C=C(O)C1(C=O)CC1=O>>C=C(O)C(=C)C=O.[C-]#[O+]  -20.7 ± 0.4  51.1 ± 2.0
CC(O)OC(C)(C)O>>CC(C)=O.CC=O.O  20.2 ± 0.3  36.1 ± 0.3
CC(O)OC(C)(C)O>>CC(C)=O.CC(O)O  9.5 ± 0.3  45.4 ± 0.3
CC(O)OC(C)(C)O>>CC(C)(O)O.CC=O  11.8 ± 0.3  47.1 ± 0.3
CC(O)OC(C)(C)O>>C=C(C)O.CC(O)O  20.5 ± 0.3  65.0 ± 0.3
CC(O)OC(C)(C)O>>C=CO.CC(C)(O)O  21.1 ± 0.3  69.5 ± 0.3
CC(O)OC(C)(C)O>>C.CC(=O)OC(C)O  -5.4 ± 0.3  81.4 ± 0.4
C=CONC=O.CP(O)CO>>CC(ONC=O)OP(C)CO  -24.5 ± 0.8  33.6 ± 0.8
C=CONC=O.CP(O)CO>>C=CONC(O)OP(C)CO  -3.1 ± 0.8  36.1 ± 0.8
C=CONC=O.CP(O)CO>>C=CON.CP(CO)OC=O  0.4 ± 0.8  38.0 ± 0.8
C=CONC=O.CP(O)CO>>CP(O)COCCONC=O  -11.6 ± 0.8  62.2 ± 0.8
C=NC[C@H](C)C#C[C@H](C)Cl>>C=NCC(=C=CC)C(C)Cl  -2.5 ± 0.7  30.8 ± 0.7
C=NC[C@H](C)C#C[C@H](C)Cl>>C=CC#CC(C)CN=C.Cl  16.6 ± 0.7  54.4 ± 0.7
C=NC[C@H](C)C#C[C@H](C)Cl>>C=CC#CC(C)Cl.C=NC  25.2 ± 0.7  56.6 ± 0.7
C=NC[C@H](C)C#C[C@H](C)Cl>>C[C@H]1C=NC/C1=C\[C@H](C)Cl  -35.3 ± 0.7  90.3 ± 2.1
C=NC[C@H](C)C#C[C@H](C)Cl>>C#CC(C)CN=C.C=CCl  28.4 ± 0.7  116.5 ± 0.7
CC1O/C(=N\C#N)N1S>>C/C=[N+](S)/C([O-])=N/C#N  -3.6 ± 0.6  31.2 ± 0.6
CC1O/C(=N\C#N)N1S>>C/C=[N+](S)\C([O-])=N\C#N  2.9 ± 0.6  34.8 ± 0.6
CC1O/C(=N\C#N)N1S>>CC=O.N#CN=C=NS  21.6 ± 0.7  42.6 ± 0.6
CC1CCN=CCO1>>C=NCCOC(=C)C  17.2 ± 0.6  65.4 ± 0.6
CC1CCN=CCO1>>C=CN1CCC(C)O1  31.4 ± 0.6  74.9 ± 2.1
CC1CCN=CCO1>>CC1CCN[C]CO1  32.4 ± 0.6  80.3 ± 0.6
CC1CCN=CCO1>>[C-]#[N+]CCC(C)OC  13.3 ± 0.6  86.1 ± 0.6
CC12OC=C1N(C#N)O2>>CC1=C(C=O)N(C#N)O1  -54.4 ± 0.6  5.4 ± 0.6
CC12OC=C1N(C#N)O2>>CC(=O)/C(C=O)=N\C#N  -109.1 ± 0.6  8.0 ± 2.1
C=CC1(CC)OCCNO1>>C/C=C(/CC)OCCN=O  16.6 ± 0.7  43.4 ± 0.7
C=CC1(CC)OCCNO1>>C/C=C1\OCCNO1.C=C  27.8 ± 0.7  66.0 ± 0.7
C=CC1(CC)OCCNO1>>C=C[C@]1(CC)OC[C@@H](N)O1  -39.5 ± 0.7  72.0 ± 0.7
C=CC1(CC)OCCNO1>>C[C@H]1CC[C@@]12OCCNO2  -0.1 ± 0.7  72.7 ± 2.1
C=CC1(CC)OCCNO1>>CC[C@]12OCCN(O1)[C@H]2C  1.5 ± 0.7  85.0 ± 0.8
C=CC1(CC)OCCNO1>>C=CNOC(O)(C=C)CC  4.3 ± 0.7  85.1 ± 0.7
C=C(C)C(CO)=C(O)O>>C=C(C)C(=C)C(=O)O.O  -10.8 ± 0.4  21.8 ± 0.4
C=C(C)C(CO)=C(O)O>>C=C(C)C(=C=O)CO.O  12.5 ± 0.4  46.9 ± 0.4
C=C(C)C(CO)=C(O)O>>C.C=C=C(CO)C(=O)O  9.3 ± 0.4  68.3 ± 0.4
O=C(F)O[C@H]1C[C@@H]1O>>C=CC=O.O=C(O)F  -6.3 ± 0.6  34.1 ± 0.6
O=C(F)O[C@H]1C[C@@H]1O>>C=CC(O)OC(=O)F  -14.2 ± 0.6  39.3 ± 0.6
O=C(F)O[C@H]1C[C@@H]1O>>O=C(F)OC/C=C/O  -12.9 ± 0.6  43.2 ± 0.6
O=C(F)O[C@H]1C[C@@H]1O>>O=C(O)F.OC1C=C1  35.1 ± 0.6  58.7 ± 0.6
O=C(F)O[C@H]1C[C@@H]1O>>O=C(O)F.OC1=CC1  37.0 ± 0.6  63.8 ± 0.6
O=C(F)O[C@H]1C[C@@H]1O>>CC(C=O)OC(=O)F  -19.9 ± 0.6  65.6 ± 2.1
O=C(F)O[C@H]1C[C@@H]1O>>O=CCCOC(=O)F  -19.5 ± 0.6  75.7 ± 0.6